Substituent effects on [R]CS(=O)(=O)Cl with dimethylborane (addition), computed (gas phase, no zero-point energy; relative to separate molecules; lowest routes found; from a machine-learned potential, ±0.8 kcal/mol)

R = methylsulfonyl: CBC.CS(=O)(=O)CS(=O)(=O)Cl → CB(C)O[SH](=O)(Cl)CS(C)(=O)=O

barrier, kcal/mol
CBC.N#CCCS(=O)(=O)Cl → CB(C)O[SH](=O)(Cl)CCC#N: 16.9
CBC.O=S(=O)(Cl)CC(F)(F)F → CB(C)O[SH](=O)(Cl)CC(F)(F)F: 17.5
CBC.O=S(=O)(Cl)CC1CC1 → CB(C)O[SH](=O)(Cl)CC1CC1: 17.9
CBC.O=[N+]([O-])CS(=O)(=O)Cl → CB(C)O[SH](=O)(Cl)C[N+](=O)[O-]: 17.9
CBC.CS(=O)(=O)CS(=O)(=O)Cl → CB(C)O[SH](=O)(Cl)CS(C)(=O)=O: 23.1